Loss of hydrogen bromide: 6 computed examples (gas phase, no zero-point energy; products apart; closed-shell steps only; ±0.6 kcal/mol)

(barrier, reaction energy; kcal/mol)
C[C@H]1NO[C@H](Br)N1 → Br.CC1N=CON1: 12, +8
CCB/C(S)=C(\O)CBr → Br.C=C(O)C(=S)BCC: 29, +12
CC(=O)CC(Cl)Br → Br.CC(=O)/C=C/Cl: 54, +17
ClC(Br)Cc1ccccc1 → Br.Cl/C=C/c1ccccc1: 54, +17
C=C=C(C)C(C)(CC)CCBr → Br.C=C=C(C)C(C)(C=C)CC: 57, +22
OC(Cl)CBr → Br.CC(=O)Cl: 62, 0